Computed reactant, transition state and product (gas phase, electronic energies; machine-learned potential, ±3 kJ/mol)

[BH3-][O+]=S(=O)(Cl)CC(C)(C)C → BOS(=O)CC(C)(C)C.Cl (loss of hydrogen chloride)

Reactant (Å):
C 0.75 -0.86 -0.03
S -0.84 -1.36 0.56
O -1.77 -1.56 -0.49
O -1.17 -0.50 1.67
Cl -0.40 -3.17 1.35
C 0.79 0.46 -0.82
C 2.28 0.71 -1.08
C 0.07 0.34 -2.16
C 0.22 1.63 -0.02
H 1.09 -1.69 -0.65
H 1.36 -0.81 0.87
H 2.41 1.63 -1.65
H 2.83 0.82 -0.14
H 2.73 -0.11 -1.64
H 0.46 -0.50 -2.74
H -1.00 0.19 -2.03
H 0.23 1.25 -2.74
H -0.85 1.54 0.13
H 0.69 1.71 0.96
H 0.41 2.56 -0.56
B -2.62 -0.77 2.69
H -2.08 -0.93 3.74
H -3.10 -1.74 2.18
H -3.19 0.26 2.51

Transition state (Å), 142 kJ/mol above it:
C 0.53 -0.83 0.08
S -1.12 -1.25 0.75
O -1.93 -1.20 -0.45
O -1.10 -0.08 1.80
Cl -0.24 -3.14 1.47
C 0.69 0.43 -0.77
C 2.21 0.53 -1.00
C 0.02 0.31 -2.14
C 0.22 1.71 -0.08
H 0.78 -1.71 -0.51
H 1.17 -0.80 0.96
H 2.43 1.39 -1.63
H 2.74 0.66 -0.05
H 2.60 -0.36 -1.49
H 0.33 -0.61 -2.65
H -1.06 0.29 -2.05
H 0.31 1.15 -2.76
H -0.86 1.73 0.03
H 0.66 1.81 0.91
H 0.52 2.57 -0.68
B -2.21 -0.50 2.64
H -1.95 -1.18 3.58
H -2.17 -1.83 1.53
H -3.27 -0.01 2.44

Product (Å), at -138 kJ/mol:
C 0.36 -0.72 0.09
S -1.31 -1.10 0.64
O -2.26 -0.76 -0.41
O -1.36 0.12 1.77
Cl 0.57 -3.86 2.19
C 0.61 0.44 -0.88
C 2.13 0.61 -0.94
C 0.09 0.10 -2.28
C -0.02 1.75 -0.39
H 0.69 -1.66 -0.37
H 0.92 -0.60 1.02
H 2.38 1.40 -1.66
H 2.54 0.90 0.03
H 2.62 -0.31 -1.26
H 0.55 -0.82 -2.64
H -0.99 -0.02 -2.28
H 0.36 0.90 -2.97
H -1.10 1.68 -0.38
H 0.32 2.00 0.61
H 0.27 2.56 -1.06
B -2.27 -0.02 2.78
H -2.93 -1.00 2.85
H -0.57 -3.36 1.90
H -2.33 0.88 3.56

Bond lengths, start to saddle to product (Å; atoms in order): S2-Cl5 2.02, 2.20, 3.68; B21-H23 1.20, 1.73, 3.85; Cl5-H23 3.16, 2.34, 1.28


C=N/C(C(=S)S)=C(\C)N → C=NC(C(C)=N)=C(S)S ([1,5] hydrogen shift)

Reactant (Å):
C 0.52 -0.88 1.94
N 0.24 0.29 1.54
C 0.33 0.55 0.14
C 1.12 1.68 -0.25
S 1.53 2.16 -1.79
S 1.77 2.72 1.01
C -0.45 -0.20 -0.73
C -1.47 -1.19 -0.25
N -0.40 -0.07 -2.07
H 0.44 -1.10 3.00
H 0.84 -1.68 1.27
H 1.19 2.10 2.05
H -2.31 -1.21 -0.94
H -1.06 -2.20 -0.22
H -1.83 -0.94 0.74
H -1.12 -0.50 -2.62
H 0.23 0.62 -2.47

Transition state (Å), 55 kJ/mol above it:
C 0.48 -0.98 1.92
N 0.26 0.22 1.54
C 0.34 0.52 0.15
C 1.08 1.63 -0.20
S 1.37 2.18 -1.81
S 1.85 2.64 1.00
C -0.47 -0.24 -0.79
C -1.56 -1.14 -0.27
N -0.31 -0.09 -2.07
H 0.41 -1.21 2.97
H 0.74 -1.78 1.23
H 1.30 2.02 2.05
H -2.33 -1.24 -1.03
H -1.18 -2.14 -0.04
H -2.00 -0.74 0.64
H -0.99 -0.59 -2.62
H 0.58 1.06 -2.32

Product (Å), at +52 kJ/mol:
C 0.56 -1.09 1.82
N 0.36 0.13 1.52
C 0.37 0.49 0.14
C 1.04 1.63 -0.19
S 1.27 2.30 -1.78
S 1.83 2.63 1.01
C -0.47 -0.29 -0.79
C -1.67 -1.00 -0.20
N -0.23 -0.30 -2.05
H 0.55 -1.37 2.87
H 0.77 -1.86 1.08
H 1.27 2.01 2.06
H -2.42 -1.15 -0.98
H -1.40 -1.97 0.20
H -2.12 -0.42 0.61
H -0.94 -0.82 -2.55
H 0.77 1.20 -2.41

Changing bonds at start, saddle and product (Å; atoms numbered as listed): N9-H17 1.02, 1.48, 1.84; S5-H17 2.12, 1.46, 1.36